[3,3] sigmatropic shift: 6 computed examples (gas phase, electronic energies; closed-shell steps only)

(reaction energy, barrier; kcal/mol)
- COC(=O)SC(=O)C1=C(C)C1 → COC(=S)OC1(C)CC1=C=O: 5.8 ± 0.8, 26.4 ± 0.8
- C=C[C@@]1(C)SC[C@@]1(C)N=O → C/C1=C/CO/N=C(/C)CS1: -18.2 ± 0.7, 24.5 ± 0.7
- CC(=O)OCc1ccc(Cl)cc1 → C=C1C=CC(Cl)=CC1OC(C)=O: 29.8 ± 0.8, 57.5 ± 0.8
- C#C[C@@]1([C@@H](C)O)NC1=O → CC(O)C1=C=COC1=N: 14.0 ± 0.6, 52.6 ± 2.1
- C=C=NC(SC(=C)N)N(C)N → C=C(CC(N)=S)/N=C/N(C)N: -39.1 ± 0.8, 12.7 ± 0.8
- CC(=O)OCc1ccco1 → C=C1OC=CC1OC(C)=O: 15.5 ± 0.4, 50.6 ± 0.4